Computed reactions, easiest found (gas phase, no zero-point energy; relative to separate molecules; products apart, ions in contact; closed-shell steps only)

{
  "reactant": "FC#CC1(S)NCNO1",
  "reactions_kcal_mol": [
    {
      "product": "ONCNC(=S)C#CF",
      "barrier": 35,
      "reaction_energy": -9,
      "error": 1
    },
    {
      "product": "FC#CC1=NCNO1.S",
      "barrier": 37,
      "reaction_energy": 4,
      "error": 1,
      "type": "loss of hydrogen sulfide"
    },
    {
      "product": "O=NCNC(S)=C=CF",
      "barrier": 40,
      "reaction_energy": -6,
      "error": 1
    },
    {
      "product": "ONC/N=C(/S)C#CF",
      "barrier": 59,
      "reaction_energy": 2,
      "error": 1
    }
  ]
}

---

{
  "reactant": "OCS/C(O)=C/Cl",
  "reactions_kcal_mol": [
    {
      "product": "C=O.OC(=S)CCl",
      "barrier": 30,
      "reaction_energy": 9,
      "error": 1,
      "type": "loss of formaldehyde"
    },
    {
      "product": "C=O.O/C(S)=C\\Cl",
      "barrier": 51,
      "reaction_energy": 21,
      "error": 1,
      "type": "loss of formaldehyde"
    },
    {
      "product": "Cl.O=C=CSCO",
      "barrier": 59,
      "reaction_energy": 12,
      "error": 1,
      "type": "loss of hydrogen chloride"
    },
    {
      "product": "OCC(Cl)C(O)=S",
      "barrier": 60,
      "reaction_energy": -13,
      "error": 1,
      "type": "[1,3] shift of a group"
    },
    {
      "product": "O=C(CCl)SCO",
      "barrier": 61,
      "reaction_energy": -16,
      "error": 1,
      "type": "[1,3] hydrogen shift"
    }
  ]
}

---

{
  "reactant": "C=C(Br)C1=NC1.OCC1NC1=S",
  "reactions_kcal_mol": [
    {
      "product": "OC[C@@H]1N=C1SC[C@@H](Br)C1=NC1",
      "barrier": 28,
      "reaction_energy": -19,
      "error": 1,
      "type": "addition"
    },
    {
      "product": "C[C@@](Br)(SC1=N[C@@H]1CO)C1=NC1",
      "barrier": 32,
      "reaction_energy": -18,
      "error": 1,
      "type": "addition"
    },
    {
      "product": "C[C@@](Br)(SC1=N[C@H]1CO)C1=NC1",
      "barrier": 32,
      "reaction_energy": -18,
      "error": 1,
      "type": "addition"
    },
    {
      "product": "OCC1=C(SCC(Br)C2=NC2)N1",
      "barrier": 54,
      "reaction_energy": 15,
      "error": 1,
      "type": "addition"
    },
    {
      "product": "OC[C@@H]1C(=S)N1C[C@@H](Br)C1=NC1",
      "barrier": 67,
      "reaction_energy": -21,
      "error": 1,
      "type": "addition"
    }
  ]
}

---

{
  "reactant": "C=NO/C=C(\\O)C(C)O",
  "reactions_kcal_mol": [
    {
      "product": "C#N.C[C@@H](O)[C@H](O)C=O",
      "barrier": 18,
      "reaction_energy": -34,
      "error": 1,
      "type": "loss of hydrogen cyanide"
    },
    {
      "product": "C#N.C[C@@H](O)[C@@H](O)C=O",
      "barrier": 18,
      "reaction_energy": -33,
      "error": 1,
      "type": "loss of hydrogen cyanide"
    }
  ]
}

---

{
  "reactant": "NC(N)([SiH3])C(=S)OCO",
  "reactions_kcal_mol": [
    {
      "product": "C=O.NC(N)([SiH3])C(=O)S",
      "barrier": 24,
      "reaction_energy": 14,
      "error": 1,
      "type": "loss of formaldehyde"
    },
    {
      "product": "C=O.NC([NH3+])([SiH3])C([O-])=S",
      "barrier": 26,
      "reaction_energy": 24,
      "error": 1,
      "type": "loss of formaldehyde"
    },
    {
      "product": "N=C(N)[SiH3].OCO[C]S",
      "barrier": 55,
      "reaction_energy": 55,
      "error": 1
    },
    {
      "product": "C=O.NC(N)([SiH3])C(O)=S",
      "barrier": 56,
      "reaction_energy": 15,
      "error": 1,
      "type": "loss of formaldehyde"
    },
    {
      "product": "N.N=C([SiH3])C(=S)OCO",
      "barrier": 57,
      "reaction_energy": 15,
      "error": 1,
      "type": "loss of ammonia"
    },
    {
      "product": "NC(N)([SiH3])C1(S)OCO1",
      "barrier": 61,
      "reaction_energy": 22,
      "error": 1
    }
  ]
}

---

{
  "reactant": "CC(F)=C=S.CC1=C2CC12N",
  "reactions_kcal_mol": [
    {
      "product": "CC1=C2CC12[NH2+]/C([S-])=C(/C)F",
      "barrier": 4,
      "reaction_energy": -6,
      "error": 1,
      "type": "addition"
    }
  ]
}

---

{
  "reactant": "C[C@@H]1[C@H](C)[C@@H]1P",
  "reactions_kcal_mol": [
    {
      "product": "CCC(C)C=P",
      "barrier": 70,
      "reaction_energy": -8,
      "error": 2
    }
  ]
}

---

{
  "reactant": "CC1(Cl)CNCCN1",
  "reactions_kcal_mol": [
    {
      "product": "CC1=[NH+]CCNC1.[Cl-]",
      "barrier": 17,
      "reaction_energy": 7,
      "error": 1,
      "type": "dissociation"
    },
    {
      "product": "CC1=CNCCN1.Cl",
      "barrier": 29,
      "reaction_energy": 20,
      "error": 1,
      "type": "loss of hydrogen chloride"
    },
    {
      "product": "ClCC1CNCCN1",
      "barrier": 65,
      "reaction_energy": 9,
      "error": 1
    },
    {
      "product": "C[C@@H]1NC[C@@](C)(Cl)N1",
      "barrier": 118,
      "reaction_energy": 1,
      "error": 1
    }
  ]
}